Easiest reactions found, calculated (electronic energies, gas phase; relative to separate molecules; products apart, ions in contact; machine-learned potential)

From C=CC(C=O)N=C=O

| product | barrier (kcal/mol) | reaction energy (kcal/mol) |
|---|---|---|
| C=CC1=NC(=O)OC1 | 38.6 ± 0.6 | -11.4 ± 0.6 |
| N#COC/C=C/C=O | 44.8 ± 0.6 | 24.0 ± 0.6 |
| N#COC/C=C\C=O | 46.6 ± 0.6 | 24.9 ± 0.6 |
| C=Cc1coc(=O)[nH]1 | 59.2 ± 0.6 | -15.4 ± 0.6 |
| O=CC1=NC(=O)CC1 | 64.7 ± 0.6 | -11.1 ± 0.6 |
| C=C/C(=C\O)N=C=O | 71.3 ± 0.6 | 2.0 ± 0.6 |
| C=C=CC=O.N#CO | 73.7 ± 0.6 | 48.3 ± 0.6 |
| O=CC1C=CC(=O)N1 | 76.8 ± 0.6 | -14.9 ± 0.6 |
| C#C.O=C/C=N/C=O | 83.7 ± 0.6 | 59.8 ± 0.6 |


From CSCC(=S)SC=O

| product | barrier (kcal/mol) | reaction energy (kcal/mol) |
|---|---|---|
| CSCC(=S)S.[C-]#[O+] | 25.1 ± 0.6 | -0.6 ± 0.6 |
| CS/C=C([S-])\[S+]=C/O | 35.4 ± 0.6 | 33.1 ± 0.6 |
| C=C(S)SC=O.C=S | 41.4 ± 0.6 | 31.4 ± 0.6 |
| CS/C=C(/S)SC=O | 53.4 ± 0.6 | 3.7 ± 0.6 |
| O=CCSCC(=S)S | 70.0 ± 0.6 | 2.2 ± 0.6 |


From CCC#CN(C=N)CCl

| product | barrier (kcal/mol) | reaction energy (kcal/mol) |
|---|---|---|
| C#N.CCC=C=NCCl | 42.6 ± 0.6 | 3.0 ± 0.7 |
| CCC(=C=NCCl)C=N | 71.1 ± 0.6 | -8.1 ± 0.7 |


From COC(S)OC.O=N/C(Cl)=C/O

| product | barrier (kcal/mol) | reaction energy (kcal/mol) |
|---|---|---|
| COC(OC)SC(O)/C(Cl)=N\O | 17.5 ± 0.9 | -26.3 ± 0.8 |
| COC(S)(OC)C(O)/C(Cl)=N\O | 38.0 ± 2.2 | -30.2 ± 0.9 |
| CO[C@H](S)OC[C@H](O)/C(Cl)=N\O | 42.0 ± 0.9 | -28.3 ± 0.8 |
| COC([S-])OC.O=[N+]=C(Cl)CO | 49.1 ± 2.2 | 33.4 ± 2.2 |